Loss of formaldehyde, calculated barrier and reaction energy (electronic energies, gas phase; reactants and products apart; closed-shell steps only; from a machine-learned potential)

barrier, reaction energy in kcal/mol
- NO.OCOC(F)(F)F → C=O.NO.OC(F)(F)F: 12.8 ± 0.6, 14.3 ± 0.6
- C=CO.COCO → C=CO.C=O.CO: 23.6 ± 0.3, 17.9 ± 0.3
- CCCC(=O)CNCO → C=O.CCCC(=O)CN: 41.9 ± 0.7, 17.7 ± 0.6
- OCOc1ccccc1 → C=O.O=C1C=CC=CC1: 48.3 ± 0.4, 34.2 ± 0.4
- CC/C(O)=C(/C)CO → C/C=C(\O)CC.C=O: 71.1 ± 0.3, 19.2 ± 0.3
- COCOC(C)=S → C=O.CSC(C)=O: 72.4 ± 0.5, -0.2 ± 0.5
- COC(=S)CCc1ccccc1 → C=O.S=CCCc1ccccc1: 80.0 ± 0.8, 29.3 ± 0.8
- COC(=S)CCN → C=O.NCCC=S: 82.5 ± 0.5, 29.6 ± 0.5
- C=CCCC(=S)OC → C=CCCC=S.C=O: 82.6 ± 0.6, 29.2 ± 0.6
- COC(=S)Cc1ccncc1 → C=O.S=CCc1ccncc1: 83.5 ± 0.8, 28.9 ± 0.8
- CC(=O)OCOC(=S)CCO → C=O.CC(=O)OCOC(C)=S: 92.0 ± 0.8, 18.7 ± 0.8
- CC[C@@H]1OC[C@H]1CO → C=O.CCC1CCO1: 94.1 ± 0.3, 19.6 ± 0.3
- COC(=O)COC(=S)CCCO → C=O.CCC(=S)OCC(=O)OC: 107.0 ± 0.8, 18.1 ± 0.8
- COC(=O)COC(C)=S → C=O.CC(=S)OC[C]O: 107.0 ± 0.6, 85.8 ± 0.6
- CC(C)(C)COC(=S)CC(N)=O → C=O.CC(C)(C)C(=S)CC(N)=O: 108.4 ± 0.9, 26.0 ± 0.8